Lowest calculated barriers found (electronic energies, gas phase; relative to separate molecules; from a machine-learned potential, ±3 kJ/mol)

Start: CC(=O)NC(C)Cl.CC(=O)O
* CC(=O)O[C@@](C)(O)N[C@H](C)Cl, barrier 51 kJ/mol; energy change 12 kJ/mol  (addition)
* C=C(NC(C)Cl)OC(C)(O)O, barrier 171 kJ/mol; energy change 117 kJ/mol  (addition)
* C/C(=N/C(C)Cl)OC(C)(O)O, barrier 200 kJ/mol; energy change 87 kJ/mol  (addition)
* CC(=O)N(C(C)Cl)C(C)(O)O, barrier 208 kJ/mol; energy change 25 kJ/mol  (addition)